Calculated reaction energies (gas phase, no zero-point energy; relative to the pair in contact; products in contact; ±0.8 kcal/mol)

reaction, reaction energy (kcal/mol)
C[C+](C)C.Cc1ccc(CCl)cc1 -> CC1=CC(C(C)(C)C)C(CCl)=C[CH+]1 | -2.8
C[C+](C)C.ClCc1ccccc1 -> CC(C)(C)C1C=C[CH+]C(CCl)=C1 | -2.8
C[C+](C)C.ClCc1ccccc1 -> CC(C)(C)C1C=C[CH+]C=C1CCl | -2.0
C[C+](C)C.ClCc1ccccc1 -> CC(C)CC1C=C[C+](CCl)C=C1 | -3.3
C[C+](C)C.ClCc1ccccc1 -> CC(C)CC1C=C[CH+]C=C1CCl | -3.2
C[C+](C)C.FCCl -> CC(C)C[Cl+]CF | 12.6
C[C+](C)C.FCCl -> C.CC1(C)[Cl+]C1F | 15.1
C[C+](C)C.FCCl -> C[Cl+]C(C)(C)CF | 5.7